Computed reactions, easiest found (gas phase, no zero-point energy; closed-shell steps only; ±0.02 eV)

COC1NOCCO1
* CO/C=N\OCCO, Ea = 2.52 eV   energy change +0.07 eV
* CO/C=N/OCCO, Ea = 2.64 eV   energy change 0.00 eV
* COCCONC=O, Ea = 3.32 eV   energy change -0.10 eV
* C=CONC(O)OC, Ea = 3.68 eV   energy change +0.23 eV